Isomers by computed energy, kJ/mol (gas phase, no zero-point energy; best shapes found; from a machine-learned potential)

isomer,energy
C[Si]1(C(=O)O)CNC(=S)SS1,0
C[Si](CN=C=S)(SS)C(=O)O,32 ± 3
C[Si]1(C(=O)O)CN=C(S)SS1,39 ± 3
C[Si]1(SS)CNC(=S)OC1=O,64 ± 3
C[Si]12CN(C(=S)SS1)C2(O)O,172 ± 3
C[Si]12CN=C(SS1)SC2(O)O,206 ± 3

---

isomer,energy
CC(O)(C#CS)CN,0
CC(=C=C(O)S)CN,7 ± 2
CC1(CN)O/C1=C/S,19 ± 2

---

isomer,energy
C=C1CCOC(=O)C1,0
C=C1CCOCC1=O,69 ± 1
C1CC2=C(COC2)O1,127 ± 1
C=C1CCOC12CO2,158 ± 1
C=CC(=C)C1(O)CO1,182 ± 1
C/C(CC=O)=C1\CO1,201 ± 1
C/C(CC=O)=C1/CO1,203 ± 1

---

isomer,energy
S=C=CB1CNSCC1=S,0
S=C1CSNCB1C#CS,65 ± 3
NCB(C#CS)C(=S)C=S,87 ± 3